Calculated reactions, lowest barriers found (electronic energies, gas phase; reactants and products apart; closed-shell steps only)

From BO.N#CC1CN1
→ BOC(=N)C1CN1: energy change -26 ± 2 kJ/mol   barrier 221 ± 2 kJ/mol  (addition)
→ N=C([BH2-]O)C1C=[NH+]1: energy change 337 ± 2 kJ/mol   barrier 402 ± 9 kJ/mol  (addition)
From C1CN1.[SiH4]
→ [H][H].[SiH3]N1CC1: energy change -25 ± 1 kJ/mol   barrier 167 ± 1 kJ/mol
→ C=C.N[SiH3]: energy change -157 ± 1 kJ/mol   barrier 219 ± 2 kJ/mol
→ CCN[SiH3]: energy change -232 ± 1 kJ/mol   barrier 237 ± 1 kJ/mol
→ [H][H].[SiH3]C1CN1: energy change 23 ± 1 kJ/mol   barrier 325 ± 1 kJ/mol
From CC(C)C1CN1
→ C=[NH+][CH-]C(C)C: energy change 90 ± 2 kJ/mol   barrier 202 ± 2 kJ/mol  (ring opening)
→ [CH2-]/[NH+]=C/C(C)C: energy change 105 ± 2 kJ/mol   barrier 203 ± 2 kJ/mol  (ring opening)
→ CC(C)CC=N: energy change -65 ± 2 kJ/mol   barrier 263 ± 9 kJ/mol
→ C/N=C/C(C)C: energy change -48 ± 2 kJ/mol   barrier 279 ± 2 kJ/mol
→ CC(C)=CCN: energy change -43 ± 2 kJ/mol   barrier 298 ± 2 kJ/mol
From CN1N=CCC(C#N)S1
→ CN/N=C\CC(=S)C#N: energy change 34 ± 3 kJ/mol   barrier 216 ± 3 kJ/mol
→ CN(S)/N=C\C=C\C#N: energy change 66 ± 3 kJ/mol   barrier 245 ± 9 kJ/mol
→ C=NSC(C#N)CC=N: energy change -21 ± 3 kJ/mol   barrier 277 ± 3 kJ/mol
From C=COC.c1coc(C2CN2)c1
→ CO[C@@H]1C[C@@H]2C=C[C@@]1([C@@H]1CN1)O2: energy change -42 ± 4 kJ/mol   barrier 123 ± 4 kJ/mol  ([4+2] cycloaddition)
From BC.N#CCC1CN1
→ CBC(CC#N)NC: energy change -150 ± 2 kJ/mol   barrier 131 ± 2 kJ/mol
→ CBCNCCC#N: energy change -152 ± 2 kJ/mol   barrier 135 ± 2 kJ/mol
→ CBC.N#CCC=N: energy change -111 ± 2 kJ/mol   barrier 144 ± 2 kJ/mol
→ C=[NH+]C([BH2-]C)CC#N: energy change -40 ± 2 kJ/mol   barrier 156 ± 2 kJ/mol
From C#C/C(Cl)=C(\C)NS
→ C#CC(Cl)/C(C)=[NH+]\[S-]: energy change 25 ± 2 kJ/mol   barrier 149 ± 2 kJ/mol  ([1,4] hydrogen shift)
From C=C1C=C(N)C1(C)N
→ C=C=C/C(N)=C(\C)N: energy change 25 ± 2 kJ/mol   barrier 153 ± 2 kJ/mol  (ring opening)
→ C=C=C/C(N)=C(/C)N: energy change 39 ± 2 kJ/mol   barrier 192 ± 2 kJ/mol  (ring opening)
→ C=C1C=C([NH-])C1(C)[NH3+]: energy change 148 ± 2 kJ/mol   barrier 211 ± 2 kJ/mol  ([1,4] hydrogen shift)
→ C=C1C=C(N)C1=C.N: energy change 79 ± 2 kJ/mol   barrier 313 ± 2 kJ/mol  (loss of ammonia)
→ C=C1C[C@@]2(N)N[C@@]12C: energy change 70 ± 2 kJ/mol   barrier 339 ± 2 kJ/mol
→ C=C(C=C=N)C(C)N: energy change 18 ± 2 kJ/mol   barrier 369 ± 2 kJ/mol
From CC#CC1CN1.CS
→ CC#CC(CN)SC: energy change -139 ± 2 kJ/mol   barrier 181 ± 9 kJ/mol
→ CS/C(C)=C/C1CN1: energy change -138 ± 2 kJ/mol   barrier 220 ± 2 kJ/mol  (addition)
From CN[C@@]1(C)CC[C@H]1C
→ C=C(CCCC)NC: energy change -30 ± 2 kJ/mol   barrier 256 ± 9 kJ/mol
→ C=C1CCC1C.CN: energy change 93 ± 2 kJ/mol   barrier 295 ± 2 kJ/mol  (loss of methylamine)
→ C=CCC[C-](C)[NH2+]C: energy change 258 ± 2 kJ/mol   barrier 314 ± 2 kJ/mol
→ CCC(C)/C(C)=N/C: energy change -44 ± 2 kJ/mol   barrier 359 ± 2 kJ/mol
→ C.C/N=C1\CCC1C: energy change 52 ± 2 kJ/mol   barrier 359 ± 9 kJ/mol  (loss of methane)
From BrC1CN1.CN=[N+]=[N-]
→ C/N=[N+](\Br)[N-]CC=N: energy change 43 ± 3 kJ/mol   barrier 184 ± 2 kJ/mol
→ CN=[N+]=NC(Br)C[NH-]: energy change 175 ± 9 kJ/mol   barrier 224 ± 9 kJ/mol
→ C/N=N/[N-]C/[NH+]=C\Br: energy change 165 ± 9 kJ/mol   barrier 240 ± 2 kJ/mol
→ CN=[N+]=NCC([NH-])Br: energy change 167 ± 9 kJ/mol   barrier 271 ± 9 kJ/mol
From CC1CCC(O)=C1N
→ CC1CCC([O-])=C1[NH3+]: energy change 104 ± 2 kJ/mol   barrier 105 ± 2 kJ/mol  ([1,4] hydrogen shift)
→ C.NC1=CCC=C1O: energy change 68 ± 2 kJ/mol   barrier 333 ± 2 kJ/mol  (loss of methane)
→ N[C@@]12C[C@@H]1CC[C@H]2O: energy change 67 ± 2 kJ/mol   barrier 356 ± 2 kJ/mol
→ CCC(C)C(N)=C=O: energy change 81 ± 2 kJ/mol   barrier 367 ± 2 kJ/mol